Computed reactions and their energies (gas phase, electronic energies; relative to the pair in contact; products in contact; ±0.6 kcal/mol)

reactant: C=[N+]([O-])[O-].COCC#N
product: C[O-].N#CCC[N+](=O)[O-]
reaction energy: 15 kcal/mol

reactant: C=[N+]([O-])[O-].COCC#N
product: COC[N+]([O-])([O-])CC#N
reaction energy: 12 kcal/mol

reactant: C=[N+]([O-])[O-].COCC#N
product: CC[N+](=O)[O-].N#CC[O-]
reaction energy: -10 kcal/mol